Calculated reactions, lowest barriers found (gas phase, electronic energies; relative to the pair in contact; products in contact; from a machine-learned potential, ±3 kJ/mol)

Start: C[S-].N=CCC=O

| product | reaction energy (kJ/mol) | barrier (kJ/mol) |
|---|---|---|
| CS.N=C/C=C\[O-] | -33 | 13 |
| C=C[O-].CSC=N | +55 | 115 |

Start: CC(=N)C(F)F.[Cl-]

| product | reaction energy (kJ/mol) | barrier (kJ/mol) |
|---|---|---|
| CC(=N)C(F)Cl.[F-] | +97 | 173 |
| CC#N.Cl.F[CH-]F | +279 | 305 |

Start: CC(=N)C1CO1.[CH2-]C#N

| product | reaction energy (kJ/mol) | barrier (kJ/mol) |
|---|---|---|
| CC(=N)C(C[O-])CC#N | -145 | 62 |
| C=C([NH-])C1CO1.CC#N | +2 | 72 |
| CC(=N)C([O-])CCC#N | -156 | 80 |
| C=CC(C)=N.N#CC[O-] | -77 | 173 |
| C/C([NH-])=C\OCCC#N | -46 | 196 |

Start: CC(=N)C1CC1.[OH-]

| product | reaction energy (kJ/mol) | barrier (kJ/mol) |
|---|---|---|
| CC([NH-])=C1CC1.O | +2 | 17 |